[1,3] shift of a group: 10 computed examples (gas phase, electronic energies; closed-shell steps only)

barrier in kJ/mol
CO/C=N/C(Cl)Br | COC(Br)/N=C/Cl | 119 ± 2
C#CC(=[NH2+])OC(C)=O | C#CC(=O)[NH2+]C(C)=O | 125 ± 2
CO/C=N/C(Cl)Br | COC(Cl)/N=C/Br | 146 ± 2
N[C@@H](O)C#C[C@@](F)(Cl)Br | NC(O)C(Br)=C=C(F)Cl | 187 ± 3
C=C(SC(C)=O)C(O)O | CC(=O)CC(=S)C(O)O | 204 ± 3
FC#CC1(F)CN1 | FC(F)=C=C1CN1 | 243 ± 2
N#CC(=S)SN | NSN=C=C=S | 263 ± 9
N=C(N)C[N+](=O)[O-] | C=[N+]([O-])OC(=N)N | 309 ± 2
C/C(F)=C(\F)CN | C=C(F)C(C)(N)F | 312 ± 9
N=C(N)CCN | C=C(N)NCN | 354 ± 2